Computed activation energies (electronic energies, gas phase; ±2 kJ/mol)

reaction, barrier (kJ/mol)
C/N=C(\Br)NCOC >> Br.CN=C=NCOC  117
C/N=C(\Br)NCOC >> CN/C(Br)=N/COC  216
C/N=C(\Br)NCOC >> CN=C=N.COCBr  221
C/N=C(\Br)NCOC >> C=N/C(Br)=N/C.CO  232
C/N=C(\Br)NCOC >> CNC1=[NH+]COC1.[Br-]  250
C/N=C(\Br)NCOC >> COCN(C)C(=N)Br  274
C/N=C(\Br)NCOC >> C=O.CN(C)C(=N)Br  337
B[C@](NC)(OC)[C@@H](C)N=O >> CN/C([BH2-]C(C)N=O)=[O+]/C  20
B[C@](NC)(OC)[C@@H](C)N=O >> [BH3-]C(C)(N=O)/C(=[NH+]/C)OC  81